Lowest calculated barriers found (gas phase, no zero-point energy; products apart)

Reactant: C=C=C(F)C(C)Br
Product: C=C(Br)/C(F)=C\C
Barrier: 191 ± 9 kJ/mol
Reaction energy: -55 ± 2 kJ/mol

Reactant: C=C=C(F)C(C)Br
Product: Br.C#C/C(F)=C\C
Barrier: 192 ± 2 kJ/mol
Reaction energy: 73 ± 2 kJ/mol

Reactant: C=C=C(F)C(C)Br
Product: Br.C=C=C(F)C=C
Barrier: 209 ± 2 kJ/mol
Reaction energy: 79 ± 2 kJ/mol

Reactant: C=C=C(F)C(C)Br
Product: C=C=C(F)CCBr
Barrier: 297 ± 2 kJ/mol
Reaction energy: 3 ± 2 kJ/mol

Reactant: C=C=C(F)C(C)Br
Product: C=C=C=C(C)Br.F
Barrier: 306 ± 2 kJ/mol
Reaction energy: 69 ± 2 kJ/mol